Calculated relative energies of isomers, kcal/mol (gas phase, no zero-point energy; best shapes found)

isomer,energy
Cn1[c-][n+](C)cc1-c1ccco1,0.0
C=C=CC(=O)c1c[n+](C)[c-]n1C,26.0 ± 0.8
C[N+]1=[C-]N2CC3(C=CCO3)C2=C1,41.0 ± 0.9
C/N=C\C1(c2ccco2)[C]N1C,62.2 ± 0.8

---

isomer,energy
C=C(C)P(C=N)CC(C)=O,0.0
C=C1CP(C(=C)C)C(N)O1,1.9 ± 0.7
C=C(O)CP(C=N)C(=C)C,8.1 ± 0.7
C=C(O)/C=P(=C\N)/C(=C)C,46.6 ± 0.7

---

isomer,energy
C=C(C)SC(C#N)C(C)=S,0.0
CC(=S)C=C=NCC(C)=S,14.7 ± 0.7
CC(=S)C/N=C/C=C1\CS1,19.6 ± 0.7

---

isomer,energy
N#Cc1cnc[nH]1,0.0
N#CC1=NCN=C1,19.9 ± 0.5
N#CC1C=NC=N1,23.4 ± 0.5
N=C=C1C=NC=N1,33.8 ± 0.5
N#CC=C=NC=N,44.3 ± 0.5
[C-]#[N+]C1[C]NC=N1,79.0 ± 0.5

---

isomer,energy
NCCC(N)O,0.0
NCCNCO,13.2 ± 0.4
NCCCNO,40.2 ± 0.4
[NH3+]C[CH-]CNO,98.9 ± 0.4

---

isomer,energy
CO[C@@]1(C(C)(C)Cl)SS[C@@H]1Cl,0.0
COC(S)(Cl)C(C)(C)C(=S)Cl,3.5 ± 0.8
COC(S)(C(=S)Cl)C(C)(C)Cl,5.3 ± 0.8
CO[C@@](C)(C(=S)Cl)[C@](C)(S)Cl,8.3 ± 0.8
CO[C@@]1(C(C)(C)Cl)S[C@@]1(S)Cl,8.7 ± 0.8